Computed reactions, easiest found (electronic energies, gas phase; products apart; machine-learned potential, ±0.6 kcal/mol)

CC(=O)OC[SiH2]C(C)=O

| product | barrier (kcal/mol) | reaction energy (kcal/mol) | kind |
|---|---|---|---|
| CC(=O)[Si@H]1CO[C@@H](C)O1 | 49.8 | -16.4 |  |
| C[C@H]1OC[Si@H]2O[C@@]2(C)O1 | 59.4 | 12.9 |  |
| C=[SiH]C(C)=O.CC(=O)O | 61.7 | 31.4 | loss of acetic acid |
| CC(=O)[SiH]1CO1.CC=O | 66.9 | 30.1 | loss of acetaldehyde |
| C=C(O)OC[SiH2]C(C)=O | 77.8 | 28.7 | [1,3] hydrogen shift |
| CC(=O)[SiH2]C=O.C[C]O | 106.1 | 90.7 |  |